Computed reactions, easiest found (gas phase, no zero-point energy; products apart; ±0.02 eV)

product, barrier, reaction energy (eV)

Start: CCC(F)/N=C\O
CC/C=N/C=O.F	0.79	+0.53
CC/C=N/C(O)F	2.66	+0.15
C=C.OC/N=C\F	2.95	+1.66
CC.O=C/N=C\F	2.96	+0.88